Partners for C#CCN: lowest calculated barriers found (gas phase, electronic energies; reactants and products apart; closed-shell steps only)

| partner | products | barrier (kJ/mol) | reaction energy (kJ/mol) |
|---|---|---|---|
| ozone | NCC1=COOO1 | 29 ± 2 | -268 ± 2 |
| nitrone | CN1CC=C(CN)O1 | 49 ± 2 | -200 ± 2 |
| 1-methoxybutadiene | COC1C=CCC(CN)=C1 | 114 ± 3 | -234 ± 3 |
| 2-methoxybutadiene | COC1=CCC=C(CN)C1 | 121 ± 3 | -248 ± 3 |
| boron trifluoride | NC/C(F)=C/B(F)F | 123 ± 2 | -6 ± 2 |
| pyrrole | NCC1=C[C@@H]2C=C[C@H]1N2 | 128 ± 3 | -24 ± 3 |
| imidazole | NCC1=C[C@@H]2C=N[C@H]1N2 | 132 ± 3 | -30 ± 3 |
| phenol | C=C(CN)C1C=CC=CC1=O | 139 ± 3 | -77 ± 3 |
| acetic acid | CC(=O)O/C=C/CN | 143 ± 2 | -113 ± 2 |
| hydrogen chloride | C=C(Cl)CN | 154 ± 2 | -136 ± 1 |
| silane | C#CCN[SiH3].[H][H] | 187 ± 1 | -22 ± 1 |
| phosphine | C=C(P)CN | 198 ± 2 | -159 ± 2 |
| hydrazine | C=C(CN)NN | 283 ± 2 | -164 ± 2 |
| ammonia | NC[C-]1C[NH2+]1 | 342 ± 8 | 133 ± 2 |